Calculated reaction path (electronic energies, gas phase; ±0.6 kcal/mol)

C[C@@H](F)[C@]1(C)NC1=O → CC(=N)C(C)F.[C-]#[O+] (retro-[2+1] cycloaddition)

Start (Å)
C -1.26 -1.16 0.76
C -0.28 -0.04 1.02
F 0.65 -0.49 1.96
C 0.46 0.41 -0.21
C -0.38 0.97 -1.33
N 1.63 -0.46 -0.67
C 1.88 0.74 -0.05
O 2.77 1.44 0.34
H -1.70 -1.49 1.70
H -0.75 -2.00 0.30
H -2.06 -0.83 0.10
H -0.79 0.83 1.47
H -0.98 1.80 -0.97
H -1.04 0.20 -1.72
H 0.26 1.32 -2.13
H 1.83 -1.30 -0.14

Saddle point (Å), 30.7 kcal/mol above the start
C -1.27 -1.21 0.71
C -0.28 -0.10 0.99
F 0.62 -0.55 1.96
C 0.54 0.27 -0.25
C -0.30 0.99 -1.29
N 1.43 -0.65 -0.80
C 1.71 1.11 0.15
O 2.77 1.53 0.32
H -1.72 -1.53 1.65
H -0.76 -2.05 0.25
H -2.06 -0.85 0.05
H -0.76 0.79 1.40
H -0.85 1.83 -0.86
H -0.99 0.26 -1.71
H 0.35 1.34 -2.09
H 1.79 -1.24 -0.05

Product (Å), -18.7 kcal/mol from the start
C -1.48 -1.22 0.75
C -0.22 -0.38 0.83
F 0.68 -1.02 1.68
C 0.44 -0.16 -0.51
C -0.34 0.65 -1.50
N 1.59 -0.61 -0.82
C 1.94 2.40 0.88
O 3.06 2.53 0.89
H -1.87 -1.39 1.75
H -1.26 -2.18 0.28
H -2.23 -0.71 0.16
H -0.43 0.59 1.28
H -0.67 1.59 -1.05
H -1.23 0.11 -1.83
H 0.28 0.87 -2.36
H 1.97 -1.13 -0.03

Changing bonds at start, saddle and product (Å; atoms numbered as listed): C4–C7 1.46, 1.50, 3.28; N6–C7 1.38, 2.03, 3.48